Easiest reactions found, calculated (gas phase, no zero-point energy; relative to separate molecules; products apart, ions in contact; closed-shell steps only; from a machine-learned potential)

Start: C[C@@H]1CPO[C@H](C)N1

| product | barrier (kcal/mol) | reaction energy (kcal/mol) |
|---|---|---|
| CCNC(C)CP=O | 40.7 ± 0.6 | 11.9 ± 0.6 |
| C/C=N/C(C)CPO | 43.2 ± 0.6 | 8.0 ± 0.6 |
| C=CNC(C)CPO | 47.7 ± 0.6 | 17.6 ± 0.6 |
| C[C@H](C=P)N[C@@H](C)O | 73.9 ± 0.6 | 34.0 ± 0.6 |
| C=CCPOC(C)N | 81.6 ± 0.6 | 19.6 ± 0.6 |
| C=COPCC(C)N | 83.8 ± 0.6 | 24.6 ± 0.6 |
| CC(=O)NC(C)CP | 86.1 ± 0.6 | 4.2 ± 0.6 |
| CC1CPOCCN1 | 131.5 ± 0.6 | 14.4 ± 0.6 |

Start: C[C@@]1(O)COCC[C@@]1(C)F

| product | barrier (kcal/mol) | reaction energy (kcal/mol) |
|---|---|---|
| CC1=CCOCC1(C)O.F | 67.5 ± 0.7 | 17.4 ± 0.7 |
| C=C1COCCC1(C)F.O | 76.3 ± 0.7 | 19.8 ± 0.7 |
| CC1=COCCC1(C)F.O | 82.1 ± 0.7 | 12.4 ± 0.7 |
| C.CC1(F)CCOCC1=O | 91.7 ± 0.7 | 17.2 ± 0.7 |
| CC(=O)COCCC(C)F | 94.2 ± 0.7 | 15.3 ± 0.7 |
| COCCC(C)(F)C(C)=O | 97.6 ± 0.7 | 13.5 ± 0.7 |
| C[C@@]1(F)CCC[C@@]1(O)CO | 110.6 ± 2.1 | -1.4 ± 0.7 |

Start: CC(C)(F)C1(O)C=C1

| product | barrier (kcal/mol) | reaction energy (kcal/mol) |
|---|---|---|
| C=CC(=O)C(C)(C)F | 36.9 ± 0.6 | -39.9 ± 0.6 |
| CC1(C)C=CC1=O.F | 47.0 ± 0.6 | -20.8 ± 0.6 |
| CC(C)(F)C1=CC1O | 55.3 ± 0.6 | 1.4 ± 0.6 |
| C=C(C)F.OC1=CC1 | 64.8 ± 0.6 | 32.0 ± 0.6 |
| CC1(C)C(O)=CC1F | 68.1 ± 0.6 | -24.2 ± 0.6 |

Start: ClC1=CSCS1.[S-]C1=NC[O+]=C1

| product | barrier (kcal/mol) | reaction energy (kcal/mol) |
|---|---|---|
| SC1=NCOC1C1=C(Cl)SCS1 | 1.5 ± 0.9 | -47.2 ± 0.9 |

Start: C=C=NC(C)(C=C)CF

| product | barrier (kcal/mol) | reaction energy (kcal/mol) |
|---|---|---|
| C/C(=C\CCC#N)CF | 21.2 ± 0.7 | -30.9 ± 0.6 |
| C=C/C(C)=C\F.CC#N | 39.5 ± 0.7 | -12.1 ± 0.6 |
| C#CNC(C)(C=C)CF | 90.0 ± 0.7 | 15.4 ± 0.6 |

Start: C/C(O)=C(/N)O.C=C1CC1(C)F

| product | barrier (kcal/mol) | reaction energy (kcal/mol) |
|---|---|---|
| CC(=O)[C@@](N)(O)[C@@]1(C)C[C@@]1(C)F | 13.2 ± 0.8 | -48.9 ± 0.8 |

Start: C#CC(=O)CNC

| product | barrier (kcal/mol) | reaction energy (kcal/mol) |
|---|---|---|
| C=C=C=O.C=NC | 48.5 ± 0.5 | 24.8 ± 0.5 |
| C=C=C([O-])/C=[NH+]/C | 59.8 ± 0.5 | 13.7 ± 0.5 |
| C=C1C(=O)CN1C | 65.6 ± 0.5 | -14.5 ± 0.5 |
| C#C.C=NC.[C-]#[O+] | 65.8 ± 0.5 | 24.2 ± 0.5 |
| CNCC1=CC1=O | 66.1 ± 0.5 | 8.6 ± 0.5 |
| C#C/C(O)=C\NC | 71.6 ± 0.5 | 5.3 ± 0.5 |
| CN1C=CC(=O)C1 | 78.3 ± 2.1 | -41.0 ± 0.5 |

Start: C=NCCO.CCPC(C)=O

| product | barrier (kcal/mol) | reaction energy (kcal/mol) |
|---|---|---|
| CC/P=C(\C)OCNCCO | 20.6 ± 0.8 | -8.0 ± 0.8 |
| CCPC(C)(O)C/N=C/CO | 36.5 ± 0.8 | -14.3 ± 0.8 |
| CCPC(C)(O)C/N=C\CO | 37.6 ± 0.8 | -10.3 ± 0.8 |

Start: COB1[C@@H](C)N2O[C@H](C)[C@H]12

| product | barrier (kcal/mol) | reaction energy (kcal/mol) |
|---|---|---|
| C/C=N\[C@H]1B(OC)O[C@@H]1C | 27.5 ± 0.8 | -80.4 ± 0.7 |
| COB1C(C)=N[C@@H]1[C@@H](C)O | 34.6 ± 0.7 | -48.9 ± 0.7 |
| CC=O.COB1C=NC1C | 35.9 ± 2.1 | -26.5 ± 0.7 |

Start: C=CCC(N)SC

| product | barrier (kcal/mol) | reaction energy (kcal/mol) |
|---|---|---|
| C=CCC=N.CS | 47.5 ± 0.5 | 19.9 ± 0.5 |
| C=CC.CSC=N | 52.9 ± 0.5 | 15.1 ± 0.5 |
| CSC1CCCN1 | 96.3 ± 0.5 | -10.7 ± 0.5 |

Start: NC(C=[N+]([O-])[O-])CCl

| product | barrier (kcal/mol) | reaction energy (kcal/mol) |
|---|---|---|
| NC1C=[N+]([O-])OC1.[Cl-] | 13.6 ± 0.6 | -15.2 ± 0.6 |
| NC([C]N([O-])O)CCl | 53.3 ± 0.6 | 30.6 ± 0.6 |

Start: CC(C)[SiH2]C(C)C=O

| product | barrier (kcal/mol) | reaction energy (kcal/mol) |
|---|---|---|
| C/C=C/O[SiH2]C(C)C | 30.4 ± 0.6 | -14.2 ± 0.6 |
| CC(C)[SiH-]C(C)C=[OH+] | 57.1 ± 0.6 | 44.8 ± 0.6 |
| C/C(=C/O)[SiH2]C(C)C | 62.9 ± 0.6 | 6.2 ± 0.6 |
| C/C=[SiH]/C(C)C.C=O | 67.3 ± 0.6 | 51.9 ± 0.6 |
| C[C@@H]1C[C@@H](O)[C@@H](C)[SiH2]1 | 85.2 ± 0.6 | -1.8 ± 0.6 |